Easiest reactions found, calculated (gas phase, electronic energies; products apart; closed-shell steps only)

C#CC(C)(CS)OC
  C=C=C(C)CS.C=O   energy change 33 ± 2 kJ/mol, Ea = 196 ± 3 kJ/mol  (loss of formaldehyde)
  C=C=C(C)OC.C=S   energy change 100 ± 2 kJ/mol, Ea = 197 ± 2 kJ/mol
  COC1(C)C=CSC1   energy change -145 ± 2 kJ/mol, Ea = 241 ± 2 kJ/mol
  COC=C=C(C)CS   energy change -14 ± 2 kJ/mol, Ea = 276 ± 2 kJ/mol  ([1,3] shift of a group)
  C#C/C(C)=C/S.CO   energy change 53 ± 2 kJ/mol, Ea = 277 ± 2 kJ/mol  (loss of methanol)
  C#CC(=C)CS.CO   energy change 68 ± 2 kJ/mol, Ea = 297 ± 2 kJ/mol  (loss of methanol)
  C#CC(C)OC.C=S   energy change 119 ± 2 kJ/mol, Ea = 443 ± 2 kJ/mol

CPC1CN/C1=C/S
  CP[C@@H]1CN[C@H]1C=S   energy change 12 ± 2 kJ/mol, Ea = 266 ± 2 kJ/mol  ([1,3] hydrogen shift)
  CP[C@@H]1CN2[C@@H]1[C@@H]2S   energy change 72 ± 2 kJ/mol, Ea = 308 ± 2 kJ/mol

C=C1CC(=C)C1CC=N
  C=CNCC1=CC(=C)C1   energy change 31 ± 3 kJ/mol, Ea = 204 ± 3 kJ/mol  ([3,3] sigmatropic shift)
  C=C1C=C2C[C@@H](N)C[C@@H]12   energy change -7 ± 3 kJ/mol, Ea = 209 ± 3 kJ/mol
  C=C1C[C@@H]2C[C@]12CC=N   energy change 21 ± 3 kJ/mol, Ea = 272 ± 3 kJ/mol
  C=C1CC(=C)C1/C=C/N   energy change 4 ± 3 kJ/mol, Ea = 281 ± 3 kJ/mol  ([1,3] hydrogen shift)
  C=CCC(=C)/C=C/C=N   energy change -48 ± 3 kJ/mol, Ea = 290 ± 3 kJ/mol
  N=CCC1[C@@]23CC[C@]12C3   energy change 123 ± 3 kJ/mol, Ea = 348 ± 10 kJ/mol
  C#CC(CC=N)C(=C)C   energy change 28 ± 3 kJ/mol, Ea = 464 ± 3 kJ/mol